Calculated relative energies of isomers, kJ/mol (gas phase, electronic energies; best shapes found; machine-learned potential, ±3 kJ/mol)

isomer,energy
CN1[C][C@@H](C=O)C[C@@H]1OCBr,0
CC(OCBr)N(C)C#CC=O,20
CN1C(=C=CO)C1(C)OCBr,121
CC(OCBr)N1CC1=C=CO,122

isomer,energy
CCC(O)(F)C(C)=N,0
CCC(F)/C(C)=N/O,152
CC/C(F)=C(/C)NO,218